Isomers, calculated energies in kcal/mol (electronic energies, gas phase; best shapes found; machine-learned potential)

[OH+]=C/N=C/CCCBr < OC[N+]#CCCCBr < [OH2+]CN=C=CCCBr
0.0, 0.7 ± 0.6, 29.7 ± 0.6

C=C(C)c1cnco1 < [C-]#[N+]/C=C(\O)C(=C)C < C=C(C)C=C=NC=O < C=C(C)c1c[nH+][c-]o1 < CC1=C2OC=NC2C1 < CC1=C2C=NC(C1)O2
0.0, 28.1 ± 0.6, 28.5 ± 0.6, 29.7 ± 0.6, 44.6 ± 0.6, 71.7 ± 0.6

C[C@H](CS)[C@]1(C)CS1 < C/C(CS)=C(/C)CS < C/C(=C\S)C(C)CS < C=C(CS)C(C)CS
0.0, 3.6 ± 0.6, 3.8 ± 0.6, 7.2 ± 0.6

CCCC1=NCSC1C < C=C(S)/C(CCC)=N/C < C=N/C(CCC)=C(/C)S < CCCC1=NCC1(C)S < CC[C@H]1/C(=N\C)[C@@]1(C)S
0.0, 20.8 ± 0.7, 21.7 ± 0.7, 23.1 ± 0.7, 41.2 ± 0.7

COS/N=C(/C)C(=O)F < C/C(C(=O)F)=[N+](\C)S[O-] < CN1SO[C@]2(F)O[C@]12C
0.0, 9.9 ± 0.6, 31.5 ± 0.7

CC1CCS/C1=N\CO < CC1=C(NCO)SCC1 < C=CC(C)C(=S)NCO < C=NC(=S)C(C)CCO
0.0, 7.2 ± 0.6, 9.8 ± 0.6, 22.2 ± 0.6

C[C@H]1C=CN[C@@H](C)[C@@H]1Br < C[C@H]1[C@H](Br)[C@@H](C)[C@@H]1C=N < C=C[C@H](Br)[C@@H](C)CC=N
0.0, 15.7 ± 0.6, 20.2 ± 0.6

CC(CBr)C(=O)N=[N+]=[N-] < CC(CBr)c1nnno1 < CC1CN(Br)N=NC1=O
0.0, 13.7 ± 0.6, 35.5 ± 0.6

CC(C)OP(=O)(O)O < CC(C)[OH+]P(=O)([O-])O < CC(C)OP(=O)([O-])[OH2+] < CC1(C)OP1(O)(O)O
0.0, 28.4 ± 0.6, 32.6 ± 0.6, 44.6 ± 0.6

C=C(O)c1nc[nH]c1C < C=C1NCN=C1C(C)=O < C=C(O)C1=NCNC1=C < C=NC(=C)C(=N)C(=C)O < C=C([O-])C1=NC[NH+]=C1C < C=C(O)C1=[NH+]C[N-]C1=C < C=NC1(C(=C)O)CC1=N
0.0, 18.0 ± 0.6, 24.9 ± 0.6, 40.9 ± 0.6, 57.7 ± 0.7, 63.7 ± 2.1, 71.4 ± 0.6